Calculated reactions, lowest barriers found (gas phase, no zero-point energy; products apart; closed-shell steps only; machine-learned potential)

COCC[C@@]1(Br)CN[C@H]1C
- Br.COC/C=C1\CNC1C: energy change 23 ± 1 kcal/mol, barrier 55 ± 1 kcal/mol  (loss of hydrogen bromide)
- C.COCCC1(Br)C=NC1: energy change 16 ± 1 kcal/mol, barrier 88 ± 2 kcal/mol  (loss of methane)

COC[C@@H](C)[C@@H](N)O
- COCC(C)C=O.N: energy change 10 ± 1 kcal/mol, barrier 42 ± 1 kcal/mol  (loss of ammonia)
- COCC(C)C=N.O: energy change 13 ± 1 kcal/mol, barrier 57 ± 1 kcal/mol  (loss of water)
- COC/C(C)=C\N.O: energy change 14 ± 1 kcal/mol, barrier 58 ± 1 kcal/mol  (loss of water)
- CCCOC.NC=O: energy change 0 ± 1 kcal/mol, barrier 80 ± 1 kcal/mol
- CCCOC.N=CO: energy change 11 ± 1 kcal/mol, barrier 98 ± 1 kcal/mol

CCCSC(=O)C(C)CCl
- C=CC.CC(CCl)C(O)=S: energy change 28 ± 1 kcal/mol, barrier 57 ± 1 kcal/mol  (loss of propene)
- C=C(C)C(=O)SCCC.Cl: energy change 17 ± 1 kcal/mol, barrier 61 ± 1 kcal/mol  (loss of hydrogen chloride)
- CC(=C=O)CCl.CCCS: energy change 37 ± 1 kcal/mol, barrier 69 ± 1 kcal/mol
- CCCS/C(O)=C(\C)CCl: energy change 18 ± 1 kcal/mol, barrier 73 ± 1 kcal/mol  ([1,3] hydrogen shift)
- C=CC.CC(CCl)C(=O)S: energy change 26 ± 1 kcal/mol, barrier 74 ± 1 kcal/mol  (loss of propene)
- CCCSC(=O)CC(C)Cl: energy change -2 ± 1 kcal/mol, barrier 74 ± 1 kcal/mol
- CC(C=O)CCl.CCC=S: energy change 35 ± 1 kcal/mol, barrier 118 ± 1 kcal/mol

C/C=C1/CS[C@@H](CO)[C@@H]1OC
- C=O.CCC1=CC(CO)SC1: energy change 8 ± 1 kcal/mol, barrier 48 ± 1 kcal/mol  (loss of formaldehyde)
- C=CC1=CC(CO)SC1.CO: energy change 12 ± 1 kcal/mol, barrier 64 ± 1 kcal/mol  (loss of methanol)
- CC[C@@]12CS[C@@H](CO1)[C@@H]2OC: energy change -7 ± 1 kcal/mol, barrier 67 ± 1 kcal/mol
- C/C=C(CS)\C(=C\CO)OC: energy change 18 ± 1 kcal/mol, barrier 79 ± 2 kcal/mol
- C/C=C1/CSCC1OC.C=O: energy change 22 ± 1 kcal/mol, barrier 97 ± 1 kcal/mol  (loss of formaldehyde)